Lowest calculated barriers found (gas phase, electronic energies; products apart; closed-shell steps only)

# C[Si@@](N)(O)[C@@H](N)O

| product | barrier (kJ/mol) | reaction energy (kJ/mol) |
|---|---|---|
| C[Si](N)(O)C=O.N | 156 ± 2 | 56 ± 2 |
| C[Si@@]([NH3+])([O-])[C@@H](N)O | 185 ± 2 | 99 ± 2 |
| C[Si](N)(O)C=N.O | 204 ± 2 | 46 ± 2 |
| C[Si-]([NH3+])O.NC=O | 204 ± 2 | 193 ± 2 |

# C=CC(C)([SiH3])C(C)C

| product | barrier (kJ/mol) | reaction energy (kJ/mol) |
|---|---|---|
| C/C=C(/C)[SiH3].C=CC | 235 ± 2 | 84 ± 2 |
| CC(C)[C@@]1(C)[SiH2][C@@H]1C | 261 ± 9 | 27 ± 2 |
| CC(C)C1(C)CC[SiH2]1 | 349 ± 3 | -32 ± 2 |
| C.C=CC(C)([SiH3])C=C | 384 ± 9 | 82 ± 2 |

# C=CC(N)CN(N)CF

| product | barrier (kJ/mol) | reaction energy (kJ/mol) |
|---|---|---|
| C[C@@H]1NN(CF)C[C@@H]1N | 236 ± 3 | -64 ± 3 |
| NC1CCNN(CF)C1 | 279 ± 3 | -80 ± 3 |
| C=CC(N)/C=[N+](\[NH-])CF.[H][H] | 310 ± 3 | 212 ± 3 |
| C=CC=N.CN(N)CF | 452 ± 3 | 66 ± 3 |

# C[C@@H]1CO[C@@](C)([C@@]2(O)NO2)C1

| product | barrier (kJ/mol) | reaction energy (kJ/mol) |
|---|---|---|
| C[C@@H]1CO[C@@](C)(NC(=O)O)C1 | 177 ± 9 | -293 ± 3 |